Calculated reactions (gas phase, no zero-point energy; relative to separate molecules; from a machine-learned potential)

Reactions of C=CC=C(O)O.FC1=C(Cl)N(Br)N1
1. Br.O=C(O)/C=C/CC1(F)NN=C1Cl; barrier 5.7 ± 1.1 kcal/mol

---

Reactions of O/N=C1/CCO1
1. [O-][N+]#CCCO; barrier 52.4 ± 0.4 kcal/mol
2. C=C.O=C=NO; barrier 56.2 ± 0.4 kcal/mol  (retro-[2+2] cycloaddition)

---

Reactions of C[C@@H](CCO)[C@@H](O)S[C@@H]1CO1
1. C[C@@H](CCO)[C@@H](O)SCC=O; barrier 53.4 ± 2.1 kcal/mol

---

Reactions of O[C@@H]1N[C@@H]1F
1. NC(F)C=O; barrier 37.0 ± 0.4 kcal/mol
2. O=CNCF; barrier 49.1 ± 0.3 kcal/mol

---

Reactions of COOC(=S)[SiH2]NO
1. COSC(=O)[SiH2]NO; barrier 12.4 ± 2.1 kcal/mol  ([1,3] shift of a group)
2. C[O-].O=C=S.O[NH+]=[SiH2]; barrier 22.2 ± 2.1 kcal/mol
3. C=O.O=C(S)[SiH2]NO; barrier 26.8 ± 2.1 kcal/mol  (loss of formaldehyde)
4. COOC(=S)N[SiH2]O; barrier 41.2 ± 2.1 kcal/mol

---

Reactions of C=C=C=CC=O.C=CC(=S)CC
1. C=C=C1SC(CC)=CCC1C=O; barrier 10.9 ± 0.8 kcal/mol  ([4+2] cycloaddition)
2. C=C=C1CC=C(CC)SC1C=O; barrier 14.0 ± 0.8 kcal/mol  ([4+2] cycloaddition)

---

Reactions of COC12CC1=N2
1. [C-]#[N+]C(=C)OC; barrier 1.6 ± 0.4 kcal/mol
2. C=[C-][N+]#COC; barrier 30.6 ± 0.5 kcal/mol

---

Reactions of COCC1C=COC1=[SH+]
1. COCC1(S)C=CC=[O+]1; barrier 21.7 ± 0.6 kcal/mol  ([1,2] shift of a group)
2. COCC(C#[S+])/C=C\O; barrier 54.9 ± 0.6 kcal/mol
3. C1=CC2COC[SH+]C2O1; barrier 58.4 ± 0.6 kcal/mol
4. S[C@@]12COC[C@@H]1CC=[O+]2; barrier 64.9 ± 0.6 kcal/mol